Computed reactions and their energies (gas phase, no zero-point energy; products apart; machine-learned potential, ±0.03 eV)

product, reaction energy (eV)

**C[C@](F)(CN)[C@@]1(F)CN1**
[CH2-]/[NH+]=C(/F)C(C)(F)CN	1.39  (ring opening)
CC(F)(CN)C1=NC1.F	0.96  (loss of hydrogen fluoride)
C/N=C(\F)C(C)(F)CN	-0.62
C[C@]1(F)CNC[C@]1(N)F	-1.12
C/C(=C\N)C1(F)CN1.F	0.48  (loss of hydrogen fluoride)
CC(F)(CN)C(=N)CF	-0.60
CC(F)(CN)/C(F)=C\N	-0.35